[3,3] sigmatropic shift, calculated (gas phase, no zero-point energy; closed-shell steps only)

(barrier, reaction energy; kcal/mol)
C=C(C)CC(=O)/N=C/C(F)(F)F → C=C(C)CC(N=C=O)C(F)(F)F: 22.1 ± 0.8, -18.0 ± 0.8
C=C(C)CC(=O)/N=C/C=O → C=C(C)CC(C=O)N=C=O: 22.8 ± 0.7, -13.2 ± 0.7
C=NC(=O)CC(C)=O → C=C(C)OCN=C=O: 26.2 ± 0.6, 2.5 ± 0.6
C=CCC(=O)/N=C/Br → C=CCC(Br)N=C=O: 27.5 ± 0.6, -13.5 ± 0.6
C=NC(=O)C[N+](=O)[O-] → C=[N+]([O-])OCN=C=O: 31.0 ± 0.6, 2.8 ± 0.6
O=C(C#CCl)C1CC=N1 → O=C=C=C(Cl)C1CC=N1: 31.4 ± 0.6, -10.5 ± 0.6
CS(=O)CC(=O)/N=C\S(C)(=O)=O → [CH2-][S+](C)OC(N=C=O)S(C)(=O)=O: 31.6 ± 0.8, 13.4 ± 0.8
CC(=O)CC(=O)/N=C/Cl → C=C(C)OC(Cl)N=C=O: 32.0 ± 0.6, 7.9 ± 0.6
C/C=N\C(=O)C[N+](=O)[O-] → C=[N+]([O-])OC(C)N=C=O: 33.6 ± 0.7, 4.9 ± 0.6
CS(=O)CC(=O)/N=C/F → [CH2-][S+](C)OC(F)N=C=O: 36.2 ± 0.6, 16.8 ± 0.6
CC(C)(C)/C=N/C(=O)CC#N → C=C=NC(N=C=O)C(C)(C)C: 37.9 ± 0.8, 15.8 ± 0.8
Nc1ccc(CC(=O)/N=C\OC(F)(F)F)cc1 → C=C1C=CC(N)=C[C@@H]1[C@@H](N=C=O)OC(F)(F)F: 40.6 ± 1.2, 19.8 ± 1.2
O=C(O)CC(=O)/N=C/C1CO1 → C=C(O)O[C@@H](N=C=O)[C@H]1CO1: 42.7 ± 0.8, 24.0 ± 0.8
C=NC(=O)CS(C)(=O)=O → C=S(C)(=O)OCN=C=O: 48.3 ± 0.6, 38.9 ± 0.6
CS(=O)(=O)CC(=O)/N=C\C#N → C=S(C)(=O)OC(C#N)N=C=O: 52.7 ± 0.8, 43.7 ± 0.8
CS(=O)(=O)CC(=O)/N=C/OC(F)(F)F → C=S(C)(=O)OC(N=C=O)OC(F)(F)F: 54.6 ± 1.0, 44.7 ± 1.0
C=N/C(=C(\C)N)C(C)C(C)=O → C/C=C(/C)OCN=C=C(C)N: 55.0 ± 0.8, 34.1 ± 0.8
Cl/C=C\c1ccco1 → O=C[C@@H]1C=C=C[C@H]1Cl: 102.0 ± 2.1, 69.3 ± 2.1
C#CCc1ccc(CO)cc1 → C=C=CC1C=C=CC=C1CO: 104.3 ± 0.5, 76.0 ± 0.4